[1,2] hydrogen shift, calculated (gas phase, electronic energies; closed-shell steps only; ±0.6 kcal/mol)

(reaction energy, barrier; kcal/mol)
NN1C=CSNC1=O>>NN1[C]CSNC1=O  38.4  67.6
C=NN/C=C/SC(C)(C)OC>>[CH2-]/[NH+]=N\C=C\SC(C)(C)OC  17.4  67.9
C=C(Cl)C(C)COPOC>>C=C(Cl)C(C)CO[P-][OH+]C  54.5  72.3
CO[C@H](SS)[C@H](C)Cl>>COC([SH]=S)C(C)Cl  20.1  47.5
CC/C(C#CN)=C/N>>CCC(=C=C[NH-])C=[NH2+]  31.9  70.3
CNC#COC1CCS1>>C/N=C\[C]OC1CCS1  20.4  72.0
CC1=C(C2OO2)CNN=CO1>>CC1=C(C2OO2)CNN[C]O1  39.4  80.0
CC1(C)C=NN=C1>>CC1(C)[C]NN=C1  26.8  74.2
C/C(=N\S)N(C)C>>CC(N[S-])=[N+](C)C  5.4  45.7
C=CN/N=C(\C)C1CCC1>>C=C[N-]/[NH+]=C(\C)C1CCC1  16.0  67.2
Fc1[nH]c[c-][nH+]1>>Fc1ncc[nH]1  -51.7  39.2
COC(=O)C(CC=O)NN>>CO/C([O-])=C(/CC=O)[NH2+]N  29.4  70.3